Loss of methanol: 12 computed examples (gas phase, no zero-point energy; products apart; closed-shell steps only; machine-learned potential)

(reaction energy, barrier; kJ/mol)
CC/C(=C/O)COC>>C=C(C=O)CC.CO  26 ± 1  146 ± 1
C=C(C)[C@H](C)[C@H](N)OC>>C=C(C)C(C)C=N.CO  69 ± 3  237 ± 3
CC[C@]1(Cl)[C@H](N)[C@]1(F)OC>>CC/C(Cl)=C(/F)C=N.CO  20 ± 3  245 ± 3
CNCC(F)(Cl)N(C)OC>>C=NC(F)(Cl)CNC.CO  -64 ± 3  265 ± 3
COC(C)(/C=C/CCl)SC>>C=C(/C=C/CCl)SC.CO  71 ± 3  280 ± 3
C/C=C(\C)C(C)OC>>C=C/C(C)=C/C.CO  66 ± 1  285 ± 1
CCC#CC(CC)OC>>CC=C=C=CCC.CO  101 ± 2  297 ± 2
CCCSC(=C=O)OC>>CO.[O-]C1=C=[S+]CCC1  117 ± 3  298 ± 3
CC[C@H](OC)[C@@H](C)/C=C\O>>C/C=C/C(C)/C=C\O.CO  81 ± 2  315 ± 2
C#CC(F)(CCC)OC>>C#C/C(F)=C/CC.CO  95 ± 3  328 ± 3
C#CC(F)(CCC)OC>>C#C/C(F)=C\CC.CO  95 ± 3  335 ± 3
CO[C@]12CCC[C@H](CC1)[C@H]2C>>CO.C[C@H]1C2=CCC[C@@H]1CC2  210 ± 2  374 ± 2